Computed reactions, easiest found (gas phase, no zero-point energy)

C=C1CCNC1=C=S

| product | barrier (kJ/mol) | reaction energy (kJ/mol) | kind |
|---|---|---|---|
| S=C1CC2=C1NCC2 | 160 ± 2 | +41 ± 2 | ring closure (ring of 4) |
| C=C1CCN=C1C=S | 223 ± 9 | -53 ± 2 | [1,3] hydrogen shift |
| C=CC(=C)C(N)=C=S | 311 ± 2 | +45 ± 2 |  |
| CC1=C(C#[S+])[N-]CC1 | 381 ± 9 | +145 ± 9 | [1,4] hydrogen shift |